Loss of methane: 10 computed examples (electronic energies, gas phase; products apart; closed-shell steps only; from a machine-learned potential)

barrier, reaction energy in kcal/mol
C[Si]1(O)CN1>>C.O=[Si]1CN1  67.8 ± 0.3  42.2 ± 0.3
CC=C=C(O)OCC>>C.C#CC(=O)OCC  67.8 ± 0.3  -2.4 ± 0.3
C=C(N)C(SC)=C1COC1>>C.C=C(N)C(=S)C1=COC1  68.5 ± 0.7  9.4 ± 0.7
CC(=C/S)/C(C)=N/S>>C.CC(=C=NS)C=S  71.2 ± 0.6  27.0 ± 0.6
CCC[SiH](C)N>>C.CCC[SiH]=N  82.3 ± 0.4  49.5 ± 0.4
C=C=C(C)CNCC>>C.C=C=C(C)CN=C  86.2 ± 2.1  16.8 ± 0.6
CCC[SiH](C)N>>C.N[SiH]1CCC1  86.8 ± 0.4  23.3 ± 0.4
CB(C)O[C@H](C)[C@H](C)O>>C.CB(C)OC(C)C=O  90.1 ± 0.7  15.2 ± 0.6
C[C@H](CO)[C@@](C)(O)F>>C.CC(CO)C(=O)F  90.4 ± 0.6  7.2 ± 0.6
CCC(C)(COP)N(C)SC>>C.CSN(C)C1(C)COPC1  106.0 ± 2.1  -3.8 ± 0.8